Computed reactions, easiest found (gas phase, electronic energies; relative to separate molecules; closed-shell steps only)

# N#COc1ncon1

| product | reaction energy (kcal/mol) | barrier (kcal/mol) |
|---|---|---|
| N#Cn1ocnc1=O | -5 ± 1 | 63 ± 1 |
| O=C=Nc1ncon1 | -34 ± 1 | 71 ± 1 |

# CCN1NP1.O=NC1NS1

| product | reaction energy (kcal/mol) | barrier (kcal/mol) |
|---|---|---|
| CCN1NP1ONC1NS1 | -46 ± 1 | 22 ± 2 |